Partners for CC(C)C1=CC(=O)NC1=O: lowest calculated barriers found (gas phase, electronic energies; relative to separate molecules; ±4 kJ/mol)

| partner | products | barrier (kJ/mol) | reaction energy (kJ/mol) |
|---|---|---|---|
| hydrogen bromide | CC(C)C1=CC(=O)NC1(O)Br | 65 | +14 |
| hydrogen fluoride | CC(C)C1=CC(O)(F)NC1=O | 140 | +13 |
| methylamine | CNC1(O)NC(=O)C=C1C(C)C | 142 | -5 |
| methanethiol | CSC1(O)NC(=O)C=C1C(C)C | 146 | +6 |
| hydrogen cyanide | CC(C)=C1C(=O)NC(=O)C1C=N | 147 | -47 |
| hydroxylamine | CC(C)C1=CC(O)(NO)NC1=O | 166 | -10 |